Easiest reactions found, calculated (gas phase, electronic energies; reactants and products apart; closed-shell steps only; from a machine-learned potential)

# CC(Cl)C=O.[SiH4]

| product | barrier (kJ/mol) | reaction energy (kJ/mol) |
|---|---|---|
| CC(Cl)CO[SiH3] | 138 ± 2 | -182 ± 2 |

---

# CC(Cl)C1CCC1.[SiH4]

| product | barrier (kJ/mol) | reaction energy (kJ/mol) |
|---|---|---|
| CCC1CCC1.[SiH3]Cl | 268 ± 3 | -134 ± 2 |
| CC([SiH3])(Cl)C1CCC1.[H][H] | 335 ± 2 | 33 ± 2 |

---

# OCCCCCl.[SiH4]

| product | barrier (kJ/mol) | reaction energy (kJ/mol) |
|---|---|---|
| [H][H].[SiH3]OCCCCCl | 148 ± 2 | -69 ± 2 |
| CCCCCl.O[SiH3] | 276 ± 2 | -167 ± 2 |
| OCCC([SiH3])CCl.[H][H] | 313 ± 2 | 36 ± 2 |
| OCCCC([SiH3])Cl.[H][H] | 331 ± 2 | 29 ± 2 |
| OCC([SiH3])CCCl.[H][H] | 336 ± 2 | 35 ± 2 |

---

# CCCl.[SiH4]

| product | barrier (kJ/mol) | reaction energy (kJ/mol) |
|---|---|---|
| CC.[SiH3]Cl | 295 ± 1 | -149 ± 1 |
| CC([SiH3])Cl.[H][H] | 330 ± 1 | 32 ± 1 |
| [H][H].[SiH3]CCCl | 337 ± 1 | 29 ± 1 |